Loss of hydrogen fluoride, calculated (gas phase, electronic energies; relative to the pair in contact; products in contact; machine-learned potential, ±0.7 kcal/mol)

reaction energy in kcal/mol
FC(F)c1ccccc1.[OH3+] | F.F[CH+]c1ccccc1.O | -5.0
FC(F)(F)c1ccccc1.[OH3+] | F.F[C+](F)c1ccccc1.O | -4.1
C=[OH+].FC(F)(F)c1ccccc1 | C=O.F.F[C+](F)c1ccccc1 | -0.3
C=[OH+].FCc1ccccc1 | C=O.F.[CH2+]c1ccccc1 | 1.1